Easiest reactions found, calculated (gas phase, no zero-point energy; reactants and products apart; closed-shell steps only)

From C=C1C[C@@H]([C@H](N)CF)[C@]1(C)F

| product | barrier (kcal/mol) | reaction energy (kcal/mol) | kind |
|---|---|---|---|
| C=C1CC(C(N)CF)=C1C.F | 59.6 ± 0.8 | +13.2 ± 0.8 | loss of hydrogen fluoride |
| C=C(C)C(C)(F)/C=C(/N)CF | 61.6 ± 2.1 | -8.1 ± 0.8 |  |
| C=C1C[C@@H](C=N)[C@]1(C)F.CF | 110.5 ± 0.8 | +20.0 ± 0.8 | loss of fluoromethane |
| C[C@H]1[C@@H](CF)NC=C[C@@]1(C)F | 126.4 ± 0.8 | -27.1 ± 0.8 |  |


From CC(Cl)=C=NN.CN(F)C(=O)F

| product | barrier (kcal/mol) | reaction energy (kcal/mol) | kind |
|---|---|---|---|
| CC(Cl)=C=NNC(=O)N(C)F.F | 25.7 ± 0.8 | -10.8 ± 0.8 |  |
| C=C(Cl)/C(=N\N)C(O)(F)N(C)F | 36.1 ± 0.8 | -22.4 ± 0.8 | addition |
| CC(Cl)=C=NNC(=O)F.CNF | 41.1 ± 0.8 | -4.8 ± 0.8 |  |


From C=C=C=C(N)Br.C=NOCC=O

| product | barrier (kcal/mol) | reaction energy (kcal/mol) | kind |
|---|---|---|---|
| C=C=C(CNOCC=O)C(=N)Br | 27.7 ± 0.8 | -26.6 ± 0.8 | addition |
| NC1(Br)C#CCN(OCC=O)C1 | 34.8 ± 0.8 | +5.2 ± 0.9 | [4+2] cycloaddition |